Easiest reactions found, calculated (gas phase, no zero-point energy; products apart; closed-shell steps only; ±0.6 kcal/mol)

{"reactant": "CC/C=N\\CCCNC", "reactions_kcal_mol": [{"product": "CC[C@H]1NCC[C@H]1NC", "reaction_energy": -12, "barrier": 68}, {"product": "C.C=C/N=C/CCNC", "reaction_energy": 15, "barrier": 81, "type": "loss of methane"}, {"product": "CC[C]NCCCNC", "reaction_energy": 31, "barrier": 83, "type": "[1,2] hydrogen shift"}, {"product": "CC.[C-]#[N+]CCCNC", "reaction_energy": 16, "barrier": 90, "type": "loss of ethane"}]}